[R]C=CCCl with phenol (addition): calculated barriers for 5 substituents R (electronic energies, gas phase; relative to separate molecules; lowest routes found; ±4 kJ/mol)

R = propargyl: C#CC/C=C/CCl.Oc1ccccc1 → C#CCC[C@H](CCl)[C@@H]1C=CC=CC1=O

| R | barrier relative to R = H (kJ/mol) | reaction energy (kJ/mol) |
|---|---|---|
| propargyl | +15 | -25 |
| methyl | +9 | -20 |
| H | 0 | -29 |
| chloro | +8 | -32 |
| vinyl | +29 | -1 |
(R = H: 138 kJ/mol)